Calculated reactions, lowest barriers found (electronic energies, gas phase; products apart; closed-shell steps only; from a machine-learned potential, ±0.6 kcal/mol)

Start: CC1=CCC1(Cl)C(=O)S
* CC1=CCC1(Cl)C(O)=S, Ea = 32.8 kcal/mol, energy change 3.0 kcal/mol
* C=C/C(C)=C(/Cl)C(=O)S, Ea = 33.3 kcal/mol, energy change -5.3 kcal/mol
* CC1=C(Cl)CC1.O=C=S, Ea = 39.2 kcal/mol, energy change -7.1 kcal/mol
* CC1=CC=C1C(=O)S.Cl, Ea = 66.2 kcal/mol, energy change 48.2 kcal/mol
* C[C@]12C=C[C@@]1(Cl)[C@]2(O)S, Ea = 69.1 kcal/mol, energy change 41.4 kcal/mol
* CC1=CCC1Cl.O=C=S, Ea = 70.8 kcal/mol, energy change -6.9 kcal/mol

---

Start: CCC1(C)CCC1(F)F
* CCC1(C)CC=C1F.F, Ea = 69.8 kcal/mol, energy change 26.4 kcal/mol
* C=C(CC)C(F)(F)CC, Ea = 97.0 kcal/mol, energy change -2.1 kcal/mol
* CCC(C)CC=C(F)F, Ea = 126.9 kcal/mol, energy change 7.9 kcal/mol

---

Start: COCC(C)C(=S)OC
* COC/C(C)=C(\S)OC, Ea = 63.2 kcal/mol, energy change 16.8 kcal/mol
* C=O.COCC(C)C=S, Ea = 78.3 kcal/mol, energy change 28.4 kcal/mol
* CO.COCC(C)=C=S, Ea = 80.2 kcal/mol, energy change 34.1 kcal/mol
* C=O.COCC(C)[C]S, Ea = 89.9 kcal/mol, energy change 74.7 kcal/mol
* CCC(OC)C(=S)OC, Ea = 110.0 kcal/mol, energy change 0.0 kcal/mol

---

Start: CC[C@]12O[C@@]1(C)CC[C@@H]2Br
* C=C1CC[C@H](Br)[C@]1(O)CC, Ea = 58.3 kcal/mol, energy change -1.9 kcal/mol
* C/C=C1\[C@@H](Br)CC[C@]1(C)O, Ea = 60.5 kcal/mol, energy change -5.3 kcal/mol
* C/C=C1/[C@@H](Br)CC[C@]1(C)O, Ea = 64.0 kcal/mol, energy change -3.0 kcal/mol
* CC[C@]1(O)C(C)=CC[C@@H]1Br, Ea = 65.4 kcal/mol, energy change -4.3 kcal/mol